Calculated reactions, lowest barriers found (gas phase, electronic energies; products apart; machine-learned potential)

{"reactant": "C=C=C(ON=C)/C(C)=N/C=C", "reactions_kcal_mol": [{"product": "C#N.C=C/N=C(\\C)C(=O)C=C", "barrier": 22.4, "reaction_energy": -54.4, "error": 0.8, "type": "loss of hydrogen cyanide"}, {"product": "C=NOC1=C(C)N=CCC1=C", "barrier": 50.2, "reaction_energy": -37.7, "error": 2.2, "type": "ring closure (ring of 6)"}]}